Calculated relative energies of isomers, kcal/mol (gas phase, electronic energies; best shapes found)

C/C=C(\OC(=O)CCCl)S(C)(=O)=O  0.0
C=CC(OC(=O)CCCl)S(C)(=O)=O  0.8 ± 0.9
CS(=O)(=O)/C=C/COC(=O)CCCl  1.1 ± 0.9
C/C=C(/OC(=O)CCCl)S(C)(=O)=O  1.8 ± 0.9
C=CC1OC(O)(CCCl)OS1(=C)=O  55.5 ± 0.9

CC(=O)O[C@H]1CC(=O)O[C@H]1C  0.0
CC(=O)OC1CCOC(=O)C1  4.6 ± 0.5
C=CC(CC(=O)O)OC(C)=O  10.8 ± 0.5
CC(=O)OC/C=C/CC(=O)O  11.5 ± 0.5
CC(=O)OC1=CCC(O)(O)C1  19.3 ± 0.5
C=C(O)OC/C=C\OC(C)=O  45.8 ± 0.5

CCOC=C=CCl  0.0
C#CC(Cl)OCC  2.8 ± 0.5
CCOC1C=C1Cl  18.6 ± 0.5

O=C(CCC(=O)C1CC1)CC1CC1  0.0
O=C(CC1CC1)OC/C=C/C1CC1  8.5 ± 0.5
C=CC(OC(=O)CC1CC1)C1CC1  9.1 ± 0.5

C=C/C=C/B(O)O  0.0
OB(O)C1C=CC1  11.8 ± 0.5
C/C=C/C1OB1O  32.3 ± 0.5
C/C=C\C1OB1O  34.0 ± 0.5
C=CCC1OB1O  35.9 ± 0.5
OB(O)CC1C=C1  39.5 ± 0.5

C=CC(CC#N)OC(C)=O  0.0
CC(=O)OC/C=C/CC#N  0.4 ± 0.7
C=C1O[C@H](C)[C@H](CC#N)O1  12.7 ± 0.7
C=CC(C=C=N)OC(C)=O  27.4 ± 0.7
C=CC(CC#N)OC(=C)O  27.5 ± 0.7
C=C[C@H]1C=C=N[C@](C)(O)O1  62.9 ± 0.7

CC(C)(C)C1=CC2CC2=CC1  0.0
C#CC/C=C/C(=C)C(C)(C)C  6.0 ± 0.5
C#CCC1C=C(C(C)(C)C)C1  9.8 ± 0.5

NCNCC1=C(F)CC(=O)C1  0.0
C/C1=C(/F)CC(=O)NCNC1  1.4 ± 0.8
C=C(CNCN)/C(F)=C\C=O  21.0 ± 0.8
C=C(F)/C(=C\C=O)CNCN  21.6 ± 0.8

O=CCCC(=O)CCCl  0.0
C=CCOC(=O)CCCl  3.7 ± 0.6
O=C(CCCl)OC1CC1  10.7 ± 0.6
CC1CO/C(=C\CCl)O1  13.8 ± 0.6
ClCC=C1OCCCO1  19.6 ± 0.6

N=CC(CS)C1=CCNC1  0.0
NCC(C=S)C1=CCNC1  3.6 ± 0.7
NC[C@]1(C=S)[C@H]2CNC[C@H]21  7.1 ± 0.7